Computed reactions, easiest found (gas phase, no zero-point energy; products apart; closed-shell steps only; machine-learned potential)

{
  "reactant": "O=C(CO)C(=O)CCCl",
  "reactions_kj_mol": [
    {
      "product": "O=C/C(O)=C(\\O)CCCl",
      "barrier": 218,
      "reaction_energy": 6,
      "error": 3
    },
    {
      "product": "O=C1COC1(O)CCCl",
      "barrier": 223,
      "reaction_energy": 54,
      "error": 3
    },
    {
      "product": "C=O.O=C=C(O)CCCl",
      "barrier": 234,
      "reaction_energy": 186,
      "error": 3,
      "type": "loss of formaldehyde"
    },
    {
      "product": "C=CC(=O)C(=O)CO.Cl",
      "barrier": 250,
      "reaction_energy": 73,
      "error": 3,
      "type": "loss of hydrogen chloride"
    },
    {
      "product": "C=O.O=CCCCl.[C-]#[O+]",
      "barrier": 295,
      "reaction_energy": 109,
      "error": 3
    },
    {
      "product": "O=C(CO)/C(O)=C/CCl",
      "barrier": 302,
      "reaction_energy": 6,
      "error": 3,
      "type": "[1,3] hydrogen shift"
    },
    {
      "product": "CCCl.O=C1COC1=O",
      "barrier": 349,
      "reaction_energy": 73,
      "error": 3
    }
  ]
}
{
  "reactant": "O=C(COC(F)(F)F)C(=O)CB(O)O",
  "reactions_kj_mol": [
    {
      "product": "O=C1CB(O)OC1(O)COC(F)(F)F",
      "barrier": 222,
      "reaction_energy": -5,
      "error": 4
    },
    {
      "product": "O=C(COC(F)(F)F)/C(O)=C/B(O)O",
      "barrier": 281,
      "reaction_energy": 3,
      "error": 4,
      "type": "[1,3] hydrogen shift"
    },
    {
      "product": "C=C=O.O=C(CB(O)O)OC(F)(F)F",
      "barrier": 339,
      "reaction_energy": 45,
      "error": 4,
      "type": "loss of ketene"
    }
  ]
}
{
  "reactant": "C#CCCC(=O)C(=O)COC(C)=O",
  "reactions_kj_mol": [
    {
      "product": "CC(=O)OCC1(O)C=C=CCC1=O",
      "barrier": 242,
      "reaction_energy": 52,
      "error": 2
    },
    {
      "product": "C#CCCC(=O)C(=O)CO.C=C=O",
      "barrier": 335,
      "reaction_energy": 162,
      "error": 2,
      "type": "loss of ketene"
    },
    {
      "product": "C#CCCC(=O)C(=O)COC(=C)O",
      "barrier": 336,
      "reaction_energy": 118,
      "error": 2,
      "type": "[1,3] hydrogen shift"
    }
  ]
}
{
  "reactant": "C#CCC(=O)C(=O)COc1ccccc1",
  "reactions_kj_mol": [
    {
      "product": "C#C/C=C1/OC1(O)COc1ccccc1",
      "barrier": 222,
      "reaction_energy": 119,
      "error": 3
    }
  ]
}
{
  "reactant": "CC(=O)NCC(=O)C(=O)CCN",
  "reactions_kj_mol": [
    {
      "product": "C=C(O)C(=O)CNC(C)=O.C=N",
      "barrier": 194,
      "reaction_energy": 112,
      "error": 4
    },
    {
      "product": "CC1=NCC(O)(C(=O)CCN)O1",
      "barrier": 203,
      "reaction_energy": 31,
      "error": 4
    },
    {
      "product": "C=C1NCC(O)(C(=O)CCN)O1",
      "barrier": 243,
      "reaction_energy": 84,
      "error": 4
    },
    {
      "product": "CC(=O)N1CC(=O)C1(O)CCN",
      "barrier": 258,
      "reaction_energy": 74,
      "error": 4
    },
    {
      "product": "CC(=O)NCC(=O)/C(O)=C/CN",
      "barrier": 321,
      "reaction_energy": 14,
      "error": 4,
      "type": "[1,3] hydrogen shift"
    }
  ]
}
{
  "reactant": "CC#CCC(=O)C(=O)CCC(=O)O",
  "reactions_kj_mol": [
    {
      "product": "CC#CCC(=O)C1(O)CC=C(O)O1",
      "barrier": 223,
      "reaction_energy": 93,
      "error": 2
    },
    {
      "product": "C=C=C1CC1(O)C(=O)CCC(=O)O",
      "barrier": 239,
      "reaction_energy": 118,
      "error": 2
    },
    {
      "product": "CC1=C=CC(C(=O)CCC(=O)O)O1",
      "barrier": 274,
      "reaction_energy": 145,
      "error": 2
    }
  ]
}
{
  "reactant": "C=C(C)CC(=O)C(=O)COC(C)=O",
  "reactions_kj_mol": [
    {
      "product": "C=C1CC(=O)C(O)(COC(C)=O)C1",
      "barrier": 183,
      "reaction_energy": -39,
      "error": 2
    },
    {
      "product": "C=C(C)/C=C(\\O)C(=O)COC(C)=O",
      "barrier": 318,
      "reaction_energy": -7,
      "error": 2,
      "type": "[1,3] hydrogen shift"
    }
  ]
}
{
  "reactant": "COC(=O)CC(=O)C(=O)C[SiH3]",
  "reactions_kj_mol": [
    {
      "product": "C=C(O[SiH3])C(=O)CC(=O)OC",
      "barrier": 140,
      "reaction_energy": -48,
      "error": 3,
      "type": "[1,3] shift of a group"
    },
    {
      "product": "COC1CC(=O)C(=O)C[SiH2]O1",
      "barrier": 201,
      "reaction_energy": -70,
      "error": 3
    },
    {
      "product": "COC(=O)CC1O[SiH2]CC1=O",
      "barrier": 212,
      "reaction_energy": -148,
      "error": 3
    },
    {
      "product": "COC(=O)CC(=O)C1(O)C[SiH2]1",
      "barrier": 242,
      "reaction_energy": 83,
      "error": 3
    },
    {
      "product": "COC(=O)/C=C(/O)C(=O)C[SiH3]",
      "barrier": 284,
      "reaction_energy": 18,
      "error": 3,
      "type": "[1,3] hydrogen shift"
    }
  ]
}
{
  "reactant": "O=C(C[SiH3])C(=O)CC1CCC1",
  "reactions_kj_mol": [
    {
      "product": "O=C1C[SiH2]OC1CC1CCC1",
      "barrier": 195,
      "reaction_energy": -135,
      "error": 3
    },
    {
      "product": "O=C(C[SiH2-])C(=[OH+])CC1CCC1",
      "barrier": 254,
      "reaction_energy": 216,
      "error": 9,
      "type": "[1,5] hydrogen shift"
    },
    {
      "product": "O=C(CC1CCC1)/C(O)=C/[SiH3]",
      "barrier": 268,
      "reaction_energy": 12,
      "error": 3,
      "type": "[1,3] hydrogen shift"
    },
    {
      "product": "C=C.C=CCC(=O)C(=O)C[SiH3]",
      "barrier": 292,
      "reaction_energy": 97,
      "error": 9,
      "type": "retro-[2+2] cycloaddition"
    },
    {
      "product": "O=C(C[SiH3])/C(O)=C/C1CCC1",
      "barrier": 312,
      "reaction_energy": 5,
      "error": 3,
      "type": "[1,3] hydrogen shift"
    },
    {
      "product": "CCC/C=C\\C(=O)C(=O)C[SiH3]",
      "barrier": 342,
      "reaction_energy": -21,
      "error": 3
    }
  ]
}
{
  "reactant": "CC(=O)C(=O)CC(N)=O",
  "reactions_kj_mol": [
    {
      "product": "CC1(O)OC(N)=CC1=O",
      "barrier": 180,
      "reaction_energy": 20,
      "error": 3
    },
    {
      "product": "C=C(O)C(C)=O.N=C=O",
      "barrier": 186,
      "reaction_energy": 78,
      "error": 3,
      "type": "loss of isocyanic acid"
    },
    {
      "product": "CC(=O)C(=O)CC(=N)O",
      "barrier": 195,
      "reaction_energy": 53,
      "error": 3,
      "type": "[1,3] hydrogen shift"
    },
    {
      "product": "C=C1OC(N)(O)CC1=O",
      "barrier": 198,
      "reaction_energy": 67,
      "error": 3
    },
    {
      "product": "CC1(O)NC(=O)CC1=O",
      "barrier": 205,
      "reaction_energy": -21,
      "error": 3
    },
    {
      "product": "CC1(O)OC(=N)CC1=O",
      "barrier": 217,
      "reaction_energy": 49,
      "error": 3
    },
    {
      "product": "CC(=O)C1(O)CC(=N)O1",
      "barrier": 262,
      "reaction_energy": 98,
      "error": 3
    },
    {
      "product": "CC(=O)C1(O)CC(=O)N1",
      "barrier": 268,
      "reaction_energy": 48,
      "error": 3
    },
    {
      "product": "CC(=O)/C(O)=C\\C(N)=O",
      "barrier": 277,
      "reaction_energy": 35,
      "error": 3,
      "type": "[1,3] hydrogen shift"
    },
    {
      "product": "C=C(O)C(=O)CC(N)=O",
      "barrier": 301,
      "reaction_energy": 17,
      "error": 3,
      "type": "[1,3] hydrogen shift"
    },
    {
      "product": "CC(=O)C(C)=O.N=C=O",
      "barrier": 342,
      "reaction_energy": 62,
      "error": 3,
      "type": "loss of isocyanic acid"
    }
  ]
}
{
  "reactant": "CC#CCC(=O)C(=O)CC(C)=O",
  "reactions_kj_mol": [
    {
      "product": "CC#CCC1(O)OC(C)=CC1=O",
      "barrier": 177,
      "reaction_energy": -20,
      "error": 2
    },
    {
      "product": "CC#CCC(=O)C(=O)/C=C(\\C)O",
      "barrier": 243,
      "reaction_energy": 19,
      "error": 2,
      "type": "[1,3] hydrogen shift"
    },
    {
      "product": "CC(=O)CC(=O)c1ccc(C)o1",
      "barrier": 245,
      "reaction_energy": -147,
      "error": 2
    },
    {
      "product": "CC#C/C=C(/O)C(=O)CC(C)=O",
      "barrier": 298,
      "reaction_energy": -5,
      "error": 2,
      "type": "[1,3] hydrogen shift"
    },
    {
      "product": "C=C=C=C.CC(=O)CC(=O)C=O",
      "barrier": 385,
      "reaction_energy": 173,
      "error": 2
    }
  ]
}
{
  "reactant": "CC(=O)C(=O)CC(F)F",
  "reactions_kj_mol": [
    {
      "product": "CC1(O)O/C1=C/C(F)F",
      "barrier": 226,
      "reaction_energy": 143,
      "error": 3
    },
    {
      "product": "CC(=O)C(=O)/C=C/F.F",
      "barrier": 263,
      "reaction_energy": 79,
      "error": 3,
      "type": "loss of hydrogen fluoride"
    },
    {
      "product": "CC(=O)C(=O)/C=C\\F.F",
      "barrier": 286,
      "reaction_energy": 89,
      "error": 3,
      "type": "loss of hydrogen fluoride"
    },
    {
      "product": "CC(=O)/C(O)=C/C(F)F",
      "barrier": 300,
      "reaction_energy": 10,
      "error": 3,
      "type": "[1,3] hydrogen shift"
    },
    {
      "product": "C=C(O)C(=O)CC(F)F",
      "barrier": 300,
      "reaction_energy": 17,
      "error": 3,
      "type": "[1,3] hydrogen shift"
    },
    {
      "product": "O=CCC(=O)CC(F)F",
      "barrier": 345,
      "reaction_energy": 18,
      "error": 3
    }
  ]
}